Easiest reactions found, calculated (gas phase, electronic energies; reactants and products apart; ±0.8 kcal/mol)

From C#C/C(C(N)=C=C)=C(/N)CC
→ C#C/C(C(=N)CC)=C(\N)C=C: ΔE = -19.2 kcal/mol   Ea = 11.5 kcal/mol
→ C=C=C(N)C(=C=C)/C(N)=C\C: ΔE = 5.1 kcal/mol   Ea = 52.7 kcal/mol
→ C#CC(C(=N)C=C)C(=N)CC: ΔE = -10.5 kcal/mol   Ea = 69.0 kcal/mol

* * *

From C/C(O)=C(\C)F.S=CC1C=CC1
→ CC(=O)[C@@](C)(F)[C@H]1C[C@H](C=S)C1: ΔE = -42.0 kcal/mol   Ea = 26.9 kcal/mol
→ CC(=O)[C@@](C)(F)[C@@H]1CC[C@H]1C=S: ΔE = -43.0 kcal/mol   Ea = 27.1 kcal/mol

* * *

From CP1C[C@@](C)(O)[C@@H](S)N1
→ CP1C[C@@](C)(O)[C@@H]([S-])[NH2+]1: ΔE = 12.9 kcal/mol   Ea = 26.9 kcal/mol
→ CC(O)CP(C)NC=S: ΔE = 4.6 kcal/mol   Ea = 69.0 kcal/mol
→ C=C1CP(C)NC1S.O: ΔE = 17.6 kcal/mol   Ea = 73.1 kcal/mol